Calculated reaction energies (gas phase, no zero-point energy; products apart; from a machine-learned potential)

reaction, reaction energy (kcal/mol)
CC(=N)NC(C)N=C=C=O -> C/C=N/C(C)=N.N#CC=O | -10.2 ± 0.7
CC(=N)NC(C)N=C=C=O -> C/C(N)=N\C(C)N=C=C=O | 3.4 ± 0.7
C[C@@]1(Cl)C[C@@H](Br)OC(=O)S1 -> CC(Cl)(CC=O)SC(=O)Br | 10.3 ± 0.7
C[C@@]1(Cl)C[C@@H](Br)OC(=O)S1 -> Br.CC1(Cl)C=COC(=O)S1 | 17.8 ± 0.7
C[C@@]1(Cl)C[C@@H](Br)OC(=O)S1 -> CC1=CC(Br)OC(=O)S1.Cl | 12.2 ± 0.7
C[C@@]1(Cl)C[C@@H](Br)OC(=O)S1 -> CC(Cl)(/C=C/Br)SC(=O)O | 7.3 ± 0.7
N=C(Cl)CCCl -> Cl.N#CCCCl | 4.5 ± 0.4
N=C(Cl)CCCl -> Cl.N=C=CCCl | 30.3 ± 0.4
N=C(Cl)CCCl -> C=CC(=N)Cl.Cl | 16.7 ± 0.4
N=C(Cl)CCCl -> C=C.N=C(Cl)Cl | 32.8 ± 0.4
N=C(Cl)CCCl -> Cl.ClC1=NCC1 | 29.9 ± 0.4
N=C(Cl)CCCl -> ClCC/C=N\Cl | 27.1 ± 0.4
N=C(Cl)CCCl -> CCCl.N#CCl | 21.8 ± 0.4
CP(Cl)NS -> C/P=N\S.Cl | 41.0 ± 0.4
CP(Cl)NS -> C/P=N/S.Cl | 41.0 ± 0.4
CP(Cl)NS -> C=PNS.Cl | 42.2 ± 0.4
CP(Cl)NS -> C.[S-]/[NH+]=P\Cl | 29.4 ± 0.4
CP(Cl)NS -> CNP(S)Cl | -12.1 ± 0.3
CP(Cl)NS -> C.S/N=P\Cl | 24.7 ± 0.4